Computed barriers and reaction energies (electronic energies, gas phase; products apart; closed-shell steps only)

[CH3:1][O:2][PH2:3] → [CH3:1][PH2:3]=[O:2] ([1,2] shift of a group): broken C1–O2; formed C1–P3; ΔE -97 ± 1 kJ/mol; Ea = 274 ± 8 kJ/mol

C[Si:3](C)(C)[C:1]#[N:2] → C[Si:3](C)(C)[N+:2]#[C-:1] ([1,2] shift of a group): broken C1–Si3; formed N2–Si3; ΔE 13 ± 2 kJ/mol; Ea = 115 ± 2 kJ/mol

C[Si:1](C#N)([CH3:2])[CH3:3] → C[Si:1](C#N)=[CH2:3].[CH4:2] (loss of methane): broken Si1–C2, C3–H4; formed C2–H4; ΔE 235 ± 2 kJ/mol; Ea = 411 ± 2 kJ/mol

C[Si:3](C)([C:1]#[N:2])[CH3:4] → C[SiH:3](C)[CH2:4][N+:2]#[C-:1] (rearrangement): broken C1–Si3, C4–H5; formed N2–C4, Si3–H5; ΔE 172 ± 2 kJ/mol; Ea = 455 ± 2 kJ/mol

CCC(=O)[CH:1](CSC)[NH:2]C → CC/C([O-])=[C:1](\CSC)[NH2+:2]C ([1,2] hydrogen shift): broken C1–H3; formed N2–H3; ΔE 70 ± 3 kJ/mol; Ea = 254 ± 3 kJ/mol

CCC(=[O:1])[CH:2](CSC)NC → CC/C([OH:1])=[C:2](/CSC)NC ([1,3] hydrogen shift): broken C2–H3; formed O1–H3; ΔE 41 ± 3 kJ/mol; Ea = 279 ± 3 kJ/mol

CSC[CH:4]([C:2]([CH2:1]C)=[O:3])[NH:5]C → C/[CH:1]=[CH:2]\[OH:3].CSC/[CH:4]=[N:5]\C (fragmentation): broken C1–H6, C2–C4, N5–H7; formed C2–H6, O3–H7; ΔE 133 ± 3 kJ/mol; Ea = 319 ± 3 kJ/mol

C[C@@]1(O)SCC[C@@]1(N)[C@H:1]([OH:2])[SH:3] → C[C@@]1(O)SCC[C@@]1(N)[CH:1]=[S:3].[OH2:2] (loss of water): broken C1–O2, S3–H4; formed O2–H4; ΔE 50 ± 3 kJ/mol; Ea = 175 ± 3 kJ/mol

C[C@@:1]1([OH:2])[C@@](N)([C@@H](O)S)CC[S:3]1 → C[C:1]([C@](N)(CC[SH:3])[C@@H](O)S)=[O:2] (rearrangement): broken C1–S3, O2–H4; formed S3–H4; ΔE 36 ± 3 kJ/mol; Ea = 207 ± 3 kJ/mol

C[C@@]1(O)SCC[C@@]1(N)[C@H:1]([OH:2])[SH:3] → C[C@@]1(O)SCC[C@@]1(N)[CH:1]=[O:2].[SH2:3] (loss of hydrogen sulfide): broken C1–S3, O2–H4; formed S3–H4; ΔE 48 ± 3 kJ/mol; Ea = 210 ± 3 kJ/mol

N[C@@]1([C@H](O)S)CC[S:3][C@:2]1(O)[CH3:1] → N[C@](CC[SH:3])([C@H](O)S)[C:2](O)=[CH2:1] (rearrangement): broken C1–H4, C2–S3; formed S3–H4; ΔE 82 ± 3 kJ/mol; Ea = 225 ± 3 kJ/mol

C[C@@]1(O)SCC[C@@]1([NH2:1])[C@H:2](O)S → C[C@@]1(O)SCC[C@@]1([NH3+:1])[C-:2](O)S ([1,3] hydrogen shift): broken C2–H3; formed N1–H3; ΔE 255 ± 3 kJ/mol; Ea = 292 ± 3 kJ/mol

C[C@@]1(O)SCC[C@@:1]1(N)[C@H:2](O)[SH:3] → C[C@@]1(O)SCC[C@@H:1]1N.O[CH:2]=[S:3] (fragmentation): broken C1–C2, S3–H4; formed C1–H4; ΔE 46 ± 3 kJ/mol; Ea = 310 ± 3 kJ/mol